Easiest computed reactions found for COC(=O)/C=C/C(C)C, by partner (gas phase, no zero-point energy; relative to separate molecules; closed-shell steps only)

| partner | products | barrier (kJ/mol) | reaction energy (kJ/mol) |
|---|---|---|---|
| formaldehyde oxide | COC(=O)[C@H]1OOC[C@@H]1C(C)C | -9 ± 2 | -251 ± 2 |
| nitrone | COC(=O)[C@H]1CN(C)O[C@@H]1C(C)C | 51 ± 4 | -126 ± 4 |
| phosphaethene | COC1=CC(C(C)C)CPO1 | 78 ± 3 | -102 ± 3 |
| methyl vinyl ether | COC1=C[C@H](C(C)C)[C@H](OC)CO1 | 179 ± 2 | -7 ± 2 |
| pyridine | CO/C(O)=C\C(c1ccncc1)C(C)C | 364 ± 5 | 19 ± 4 |
| methanol | COC(=O)[C@H](O)[C@@H](C)C(C)C | 365 ± 2 | -110 ± 2 |